Computed barriers for different R in [R]C(C=C)SC=CBr (gas phase, no zero-point energy; products apart; closed-shell steps only; lowest routes found; ±0.6 kcal/mol)

R = hydroxy: C=CC(O)S/C=C/Br → C=C=CO.S=CCBr

| R | barrier (kcal/mol) | reaction energy (kcal/mol) |
|---|---|---|
| 2-furyl | 54.2 | +29.3 |
| carboxy | 54.7 | +29.5 |
| chloromethyl | 57.9 | +32.7 |
| hydroxy | 58.1 | +34.7 |
| H | 63.2 | +34.2 |